Easiest reactions found, calculated (gas phase, electronic energies; reactants and products apart; closed-shell steps only; machine-learned potential)

# C=C1N=COCCC1C

| product | barrier (kcal/mol) | reaction energy (kcal/mol) |
|---|---|---|
| C[C@@H]1CCO[C@@H]2CC1=N2 | 56 ± 1 | 35 ± 1 |
| CC1CCC/C1=N\C=O | 65 ± 1 | -18 ± 1 |
| CC12CCOCN=C1C2 | 76 ± 1 | 31 ± 1 |
| C=C=NCOC/C=C/C | 78 ± 1 | 34 ± 1 |


# O=C(O)C1=CC1.S=C=C1CO1

| product | barrier (kcal/mol) | reaction energy (kcal/mol) |
|---|---|---|
| O=C(O/C(S)=C1\CO1)C1=CC1 | 10 ± 1 | -20 ± 1 |
| O=C(OC(=S)C1CO1)C1=CC1 | 18 ± 1 | -35 ± 1 |


# C=C1BCC(COC)(OC)N1

| product | barrier (kcal/mol) | reaction energy (kcal/mol) |
|---|---|---|
| C=[BH-]C(=C)/[NH+]=C(\COC)OC | 47 ± 1 | 45 ± 1 |
| C=C=NC1(OC)C[BH2-][O+](C)C1 | 78 ± 1 | 23 ± 1 |
| BCC(COC)(N=C=C)OC | 79 ± 1 | 37 ± 1 |
| C=C1N=C(OC)C[BH-]1[O+](C)C | 86 ± 1 | -6 ± 1 |
| C=C1BC=C(OC)N1.COC | 87 ± 1 | 5 ± 1 |
| C=C1BCC(C)(OC)N1.C=O | 89 ± 2 | 8 ± 1 |
| B[C@@]12C[C@H](OC)[C@@](OC)(C1)N2 | 129 ± 1 | 29 ± 1 |


# C=CCC([SiH2]O)SC

| product | barrier (kcal/mol) | reaction energy (kcal/mol) |
|---|---|---|
| CS[C@@H]1C[C@H](C)O[SiH2]1 | 55 ± 1 | -8 ± 1 |
| CS[C@@H]1C[C@@H](C)O[SiH2]1 | 58 ± 1 | -9 ± 1 |
| C=CCC[SiH](O)SC | 65 ± 1 | -26 ± 1 |
| C=CC.CS/C=[SiH]/O | 67 ± 1 | 39 ± 1 |
| CSC1CCCO[SiH2]1 | 69 ± 1 | -8 ± 1 |
| C=C/C=C/[SiH2]O.CS | 69 ± 1 | 18 ± 1 |
| C=CC.CS/C=[SiH]\O | 70 ± 1 | 39 ± 1 |
| C=CCCSC.O=[SiH2] | 73 ± 1 | 45 ± 1 |
| CS[C@@H]1CCC[Si@@H]1O | 95 ± 1 | -25 ± 1 |


# C=C1SS1.N#CC1=C[SiH2]1

| product | barrier (kcal/mol) | reaction energy (kcal/mol) |
|---|---|---|
| S=C1CC(C2=C[SiH2]2)=NS1 | 32 ± 1 | -35 ± 1 |


# C=C1OC(=S)CC1(C)SO

| product | barrier (kcal/mol) | reaction energy (kcal/mol) |
|---|---|---|
| C=C1O[C@@]2(S)C[C@]1(C)SO2 | 48 ± 1 | 7 ± 1 |
| C=C(S)OC(=C)C(=C)SO | 64 ± 1 | 34 ± 1 |
| C=C1OC(S)=CC1(C)SO | 65 ± 1 | 12 ± 1 |
| C=C1O/C(=C(/C)SO)CS1 | 71 ± 2 | 12 ± 1 |
| CC1(SO)CC(=S)CC1=O | 71 ± 1 | -10 ± 1 |